Computed barriers and reaction energies (electronic energies, gas phase; reactants and products apart; closed-shell steps only; from a machine-learned potential)

CC(=C=S)C#C[CH:1]([NH2:2])[Cl:3] → CC(=C=S)C#C[CH:1]=[NH:2].[ClH:3] (loss of hydrogen chloride): broken C1–Cl3, N2–H4; formed Cl3–H4; barrier 21.3 ± 0.6 kcal/mol, ΔE = 13.2 ± 0.6 kcal/mol

CC(C#CC(Cl)[NH2:2])=[C:1]=S → CC1=[C:1]([S-])[NH2+:2]C(Cl)C#C1 (ring closure (ring of 6)): formed C1–N2; barrier 44.7 ± 0.6 kcal/mol, ΔE = 40.2 ± 0.6 kcal/mol

CC(C#C[CH:2](N)Cl)=[C:1]=S → CC(=C=C=[C:2](N)Cl)[CH:1]=S ([1,5] hydrogen shift): broken C2–H3; formed C1–H3; barrier 70.1 ± 0.7 kcal/mol, ΔE = -3.7 ± 0.6 kcal/mol

O=C1C[CH:4]=C[C@@:3]12C[C@@H:2]2[CH3:1] → O=C1C[CH2:4]C=[C:3]1C[CH:2]=[CH2:1] (rearrangement): broken C1–H5, C2–C3; formed C4–H5; barrier 51.7 ± 0.4 kcal/mol, ΔE = -6.3 ± 0.4 kcal/mol

C[C@H:1]1[CH2:2][C@@:3]12C=CCC2=O → C[C:1]([CH3:2])=[C:3]1C=CCC1=O (rearrangement): broken C1–H4, C2–C3; formed C2–H4; barrier 54.4 ± 2.1 kcal/mol, ΔE = -10.0 ± 0.4 kcal/mol

C[C@H:1]1C[C@@:2]12C=C[CH2:3]C2=O → C[CH2:1]C[C:2]1=CC=[CH:3]C1=O (rearrangement): broken C1–C2, C3–H4; formed C1–H4; barrier 67.1 ± 0.4 kcal/mol, ΔE = -1.1 ± 0.4 kcal/mol

O=[C:1]1[CH2:2][C@H:3]([SiH3])[C@@H:4]1S → O=[C:1]=[CH:4]S.[SiH3][CH:3]=[CH2:2] (retro-[2+2] cycloaddition): broken C1–C2, C3–C4; barrier 49.5 ± 0.5 kcal/mol, ΔE = 26.7 ± 0.5 kcal/mol

O=[C:1]1[CH2:2][C@H:3]([SiH3])[C@@H:4]1S → O=[C:1]=[CH2:2].[SiH3]/[CH:3]=[CH:4]\S (retro-[2+2] cycloaddition): broken C1–C4, C2–C3; barrier 51.6 ± 0.5 kcal/mol, ΔE = 22.5 ± 0.5 kcal/mol

[SiH3][C@H]1C[C:2](=[O:1])[C@H:3]1[SH:4] → [SiH3][C@H]1C[C@@H:2]([OH:1])[C:3]1=[S:4] (rearrangement): broken C3–H5, S4–H6; formed O1–H6, C2–H5; barrier 57.8 ± 0.5 kcal/mol, ΔE = 7.8 ± 0.5 kcal/mol

O=[C:1]1[C@@H]([SH:3])[C@@H]([SiH3])[CH2:2]1 → O=[C:1]1[C@H]([C@@H]([SiH3])[CH3:2])[S:3]1 (rearrangement): broken C1–C2, S3–H4; formed C1–S3, C2–H4; barrier 61.1 ± 0.5 kcal/mol, ΔE = -2.5 ± 0.5 kcal/mol

O=[C:1]1C[C@H]([SiH3])[C@@H:2]1[SH:3] → O=[CH:1]CC([SiH3])[CH:2]=[S:3] (rearrangement): broken C1–C2, S3–H4; formed C1–H4; barrier 70.5 ± 0.5 kcal/mol, ΔE = -1.6 ± 0.5 kcal/mol

[SiH3][C@H]1CC(=[O:1])[C@H:2]1S → [SiH3]C1CC([OH:1])=[C:2]1S (rearrangement): broken C2–H3; formed O1–H3; barrier 76.2 ± 0.5 kcal/mol, ΔE = 9.2 ± 0.5 kcal/mol

CC[NH:1]C(CN)(CO)[CH3:2] → CC[NH2+:1]C(CN)(CO)[CH2-:2] ([1,3] hydrogen shift): broken C2–H3; formed N1–H3; barrier 65.8 ± 0.6 kcal/mol, ΔE = 58.9 ± 0.6 kcal/mol

CCN[C:1](C)(CN)[CH2:2][OH:3] → CCN[CH:1](C)CN.[CH2:2]=[O:3] (loss of formaldehyde): broken C1–C2, O3–H4; formed C1–H4; barrier 95.8 ± 0.6 kcal/mol, ΔE = 23.8 ± 0.6 kcal/mol

CC[NH:1][C:2](C)(CO)[CH2:3]N → CC/[N:1]=[C:2](/C)CO.N[CH3:3] (loss of methylamine): broken N1–H4, C2–C3; formed C3–H4; barrier 104.6 ± 0.6 kcal/mol, ΔE = 24.4 ± 0.6 kcal/mol

CC[NH:1][C:2](C)(CO)[CH2:3]N → CC/[N:1]=[C:2](\C)CO.N[CH3:3] (loss of methylamine): broken N1–H4, C2–C3; formed C3–H4; barrier 105.6 ± 0.6 kcal/mol, ΔE = 17.7 ± 0.6 kcal/mol

O=C1C2=C(C2)[NH:2]C1=[O:1] → O=C1C2=C(C2)[N:2]=C1[OH:1] ([1,3] hydrogen shift): broken N2–H3; formed O1–H3; barrier 60.4 ± 0.6 kcal/mol, ΔE = 17.6 ± 0.6 kcal/mol

O=C1C(=O)[NH:1][C:2]2=C1[CH2:3]2 → O=C1C(=O)[N:1]=[CH:2]C1=[CH2:3] (rearrangement): broken N1–H4, C2–C3; formed C2–H4; barrier 70.7 ± 0.6 kcal/mol, ΔE = -51.5 ± 0.6 kcal/mol

O=C1NC2=C(C1=[O:2])[CH2:1]2 → O=C1NC2=[CH:1]C2=C1[OH:2] ([1,5] hydrogen shift): broken C1–H3; formed O2–H3; barrier 78.8 ± 0.6 kcal/mol, ΔE = 3.1 ± 0.6 kcal/mol

O=C1C(=[O:2])C2=C(C2)[NH:1]1 → O=C1C([OH:2])=C2CC2=[N:1]1 ([1,5] hydrogen shift): broken N1–H3; formed O2–H3; barrier 94.9 ± 0.6 kcal/mol, ΔE = 14.5 ± 0.6 kcal/mol

C[C@@:3]([C@@H]1CN1)([O:2]C=[CH2:1])[OH:4] → C([CH3:1])=[O:2].C[C:3](C1CN1)=[O:4] (loss of acetaldehyde): broken O2–C3, O4–H5; formed C1–H5; barrier 32.7 ± 0.6 kcal/mol, ΔE = -0.5 ± 0.6 kcal/mol

C=C[O:1][C@@:2](C)([C@@H]1CN1)[OH:3] → C=C[OH:1].C[C:2](C1CN1)=[O:3] (fragmentation): broken O1–C2, O3–H4; formed O1–H4; barrier 46.0 ± 0.6 kcal/mol, ΔE = 8.7 ± 0.6 kcal/mol

C[C@:3](O)([O:2]C=[CH2:1])[C@@H:4]1CN1 → C([CH3:1])=[O:2].C/[C:3](O)=[C:4]1\CN1 (loss of acetaldehyde): broken O2–C3, C4–H5; formed C1–H5; barrier 59.2 ± 0.6 kcal/mol, ΔE = 23.4 ± 0.6 kcal/mol

C=CO[C@:1]([C@@H]1CN1)([CH3:2])[OH:3] → C=CO[C:1](C1CN1)=[CH2:2].[OH2:3] (loss of water): broken C1–O3, C2–H4; formed O3–H4; barrier 70.1 ± 0.6 kcal/mol, ΔE = 22.9 ± 0.6 kcal/mol

C[C@:3](O)([O:2]C=[CH2:1])[C@@H:4]1C[NH:5]1 → C/[C:3](O)=[CH:4]/C[NH:5][CH2:1]C=[O:2] (rearrangement): broken O2–C3, C4–N5; formed C1–N5; barrier 72.7 ± 2.1 kcal/mol, ΔE = -17.6 ± 0.6 kcal/mol

C[C@](O)(O[CH:2]=[CH2:1])[C@@H]1C[NH:3]1 → C[C@]1(O)O[C@@H:2]([CH3:1])[N:3]2C[C@@H]12 (rearrangement): broken N3–H4; formed C1–H4, C2–N3; barrier 83.6 ± 0.7 kcal/mol, ΔE = -17.4 ± 0.6 kcal/mol

FC1=C=[CH:1][CH2:2][N:3]2COC[N:4]12 → F/C(C#[CH:1])=[N:4]/COC[N:3]=[CH2:2] (rearrangement): broken C1–C2, N3–N4; barrier 22.3 ± 0.7 kcal/mol, ΔE = -24.8 ± 0.7 kcal/mol

FC1=[C:1]=CC[N:2]2[CH2:3]OC[N:4]12 → FC1=[N:4]\CO/[CH:3]=[N:2]/C\C=[CH:1]\1 (rearrangement): broken N2–N4, C3–H5; formed C1–H5; barrier 43.4 ± 1.0 kcal/mol, ΔE = -3.6 ± 0.7 kcal/mol

C1=C(N=[CH2:1])[CH:2]1[F:3].NC1=[CH:4][C:5]1(O)[OH:6] → N/C(=[CH:4]\[CH2:1]N=C1C=[CH:2]1)[C:5](O)=[O:6].[FH:3] (exchange): broken C2–F3, C4–C5, O6–H7; formed C1–C4, F3–H7; barrier 12.7 ± 0.8 kcal/mol, ΔE = -67.8 ± 0.8 kcal/mol

CC[O:1][C:2](CO)(SS)[SH:3] → CC[OH:1].OC[C:2](SS)=[S:3] (loss of ethanol): broken O1–C2, S3–H4; formed O1–H4; barrier 39.3 ± 0.6 kcal/mol, ΔE = 12.4 ± 0.6 kcal/mol

CCO[C:1](CO)([SH:2])[S:3]S → CCO[C:1](CO)=[S:2].S[SH:3] (fragmentation): broken C1–S3, S2–H4; formed S3–H4; barrier 47.7 ± 0.6 kcal/mol, ΔE = 9.0 ± 0.6 kcal/mol

CCO[C:1](SS)([SH:2])[CH2:3][OH:4] → CCO[C:1](SS)([CH2:3][SH:2])[OH:4] (rearrangement): broken C1–S2, C3–O4; formed C1–O4, S2–C3; barrier 72.1 ± 0.7 kcal/mol, ΔE = -4.4 ± 0.6 kcal/mol

OCC(S)(SS)[O:3][CH2:2][CH3:1] → OCC(S)(SS)[OH:3].[CH2:1]=[CH2:2] (loss of ethylene): broken C1–H4, C2–O3; formed O3–H4; barrier 73.6 ± 0.6 kcal/mol, ΔE = 19.2 ± 0.6 kcal/mol

N=[C:1]1C(=O)[C:2]1(O)C(F)=[C:3]=S → N=[c:1]1c(=O)[c:2](O)c(F)[c:3]1=S ([1,3] shift of a group): broken C1–C2; formed C1–C3; barrier 8.1 ± 0.7 kcal/mol, ΔE = -83.7 ± 0.7 kcal/mol

O=[C:2]1C(=[NH:1])[C:3]1(O)C(F)=[C:4]=S → O=[C:2]=C1[NH:1][C:4](=S)C(F)=[C:3]1O ([3,3] sigmatropic shift): broken C2–C3; formed N1–C4; barrier 8.6 ± 0.7 kcal/mol, ΔE = -74.5 ± 0.7 kcal/mol

CC(C)(C)/C(=[CH:1]/C)[NH:2]C → CC(C)(C)/C([CH2:1]C)=[N:2]\C ([1,3] hydrogen shift): broken N2–H3; formed C1–H3; barrier 64.0 ± 0.6 kcal/mol, ΔE = -0.1 ± 0.6 kcal/mol

C[BH:1][CH:2]1OCC[CH2:3]1 → C[BH2-:1][CH:3]1CC[O+]=[CH:2]1 (rearrangement): broken B1–C2, C3–H4; formed B1–C3, B1–H4; barrier 31.3 ± 0.5 kcal/mol, ΔE = 19.9 ± 0.5 kcal/mol

CB[CH:1]1[CH2:2]CC[O:3]1 → CB/[CH:1]=[CH:2]/CC[OH:3] (rearrangement): broken C1–O3, C2–H4; formed O3–H4; barrier 81.9 ± 0.5 kcal/mol, ΔE = 1.6 ± 0.5 kcal/mol

CBC1C[CH2:1][CH2:2][O:3]1 → CBC(C[CH:1]=[CH2:2])[OH:3] (rearrangement): broken C1–H4, C2–O3; formed O3–H4; barrier 83.6 ± 0.5 kcal/mol, ΔE = 10.0 ± 0.5 kcal/mol